Reactions found by calculation (gas phase, electronic energies; products apart; closed-shell steps only)

reactant: N[C@@:1]12C[C@:2]1(Cl)[C@]2([SiH3])[PH2:3]
product: N[C@@:1]12C[C@@H:2](Cl)[C@]1([SiH3])[PH:3]2
bonds: broken C1–C2, P3–H4; formed C1–P3, C2–H4
barrier: 34 ± 1 kcal/mol
reaction energy: -32 ± 1 kcal/mol

reactant: CC(C)O[CH2:3][S:2][CH2:1]C
product: CC(C)O[CH3:3].C[CH:1]=[S:2]
bonds: broken C1–H4, S2–C3; formed C3–H4
barrier: 63 ± 1 kcal/mol
reaction energy: 22 ± 1 kcal/mol

reactant: CC[S:1][CH2:2][O:3][CH:4](C)C
product: CC[S:1][CH:4](C)C.[CH2:2]=[O:3]
bonds: broken S1–C2, O3–C4; formed S1–C4
barrier: 70 ± 1 kcal/mol
reaction energy: 12 ± 1 kcal/mol

reactant: CCSC[O:1][CH:2](C)[CH3:3]
product: CCSC[OH:1].C[CH:2]=[CH2:3]
bonds: broken O1–C2, C3–H4; formed O1–H4
barrier: 72 ± 1 kcal/mol
reaction energy: 17 ± 1 kcal/mol

reactant: CC(C)[O:4][CH2:3][S:2][CH2:1]C
product: CC(C)[O:4][CH2:1]C.[S:2]=[CH2:3]
bonds: broken C1–S2, C3–O4; formed C1–O4
barrier: 75 ± 1 kcal/mol
reaction energy: 25 ± 1 kcal/mol

reactant: C[CH2:1]SC[O:2][CH:3](C)C
product: C[CH:1](SC[OH:2])[CH:3](C)C
bonds: broken C1–H4, O2–C3; formed C1–C3, O2–H4
barrier: 98 ± 2 kcal/mol
reaction energy: -8 ± 1 kcal/mol

reactant: CC1=C(N(C)C)C[O:1][CH2:2][CH2:3]1
product: C/C(=C(/C[OH:1])N(C)C)[CH:3]=[CH2:2]
bonds: broken O1–C2, C3–H4; formed O1–H4
barrier: 76 ± 1 kcal/mol
reaction energy: 10 ± 1 kcal/mol